Calculated reaction path (gas phase, electronic energies; ±3 kJ/mol)

C[C@H]1C[C@@H]2C(=O)C(=C=S)[C@@]21C → CC1=CCC1C.O=C=C=C=S (retro-[2+2] cycloaddition)

Start (Å)
C 0.470 2.193 0.204
C 0.596 0.810 -0.406
C 1.712 -0.048 0.245
C 0.657 -1.029 0.828
C 0.417 -2.202 -0.109
O 0.856 -3.315 -0.194
C -0.590 -1.410 -0.888
C -1.305 -1.682 -1.952
S -2.146 -2.047 -3.202
C -0.471 -0.223 0.068
C -1.755 0.235 0.707
H 0.433 2.141 1.294
H 1.332 2.801 -0.068
H -0.428 2.705 -0.140
H 0.657 0.887 -1.491
H 2.262 0.491 1.014
H 2.425 -0.509 -0.435
H 0.661 -1.222 1.897
H -1.567 0.961 1.498
H -2.408 0.703 -0.031
H -2.287 -0.612 1.139

Saddle point (Å), 210 kJ/mol above the start
C 0.597 2.267 0.001
C 0.657 0.770 -0.257
C 1.722 -0.080 0.505
C 0.560 -1.004 0.917
C 0.493 -2.241 -0.298
O 1.401 -3.018 -0.176
C -0.544 -2.099 -1.177
C -1.488 -1.652 -1.863
S -2.696 -1.033 -2.706
C -0.381 -0.057 0.443
C -1.809 0.166 0.632
H 0.566 2.479 1.070
H 1.480 2.748 -0.414
H -0.283 2.708 -0.467
H 0.647 0.563 -1.330
H 2.146 0.471 1.342
H 2.514 -0.544 -0.079
H 0.460 -1.570 1.837
H -1.941 1.153 1.086
H -2.307 0.202 -0.345
H -2.268 -0.596 1.255

Product (Å), 51 kJ/mol from the start
C 0.418 2.354 0.129
C 0.491 0.855 -0.090
C 1.671 0.112 0.617
C 0.598 -0.626 1.388
C 0.544 -2.867 -1.045
O 1.236 -3.466 -0.332
C -0.213 -2.226 -1.854
C -0.984 -1.471 -2.525
S -1.925 -0.546 -3.348
C -0.419 0.002 0.779
C -1.899 -0.046 0.870
H 0.516 2.589 1.191
H 1.214 2.868 -0.409
H -0.535 2.755 -0.219
H 0.420 0.623 -1.155
H 2.314 0.766 1.208
H 2.296 -0.498 -0.038
H 0.644 -1.391 2.152
H -2.305 0.940 1.100
H -2.336 -0.357 -0.082
H -2.226 -0.741 1.642

Bond lengths, start to saddle to product (Å; atoms in order): C4–C5 1.52, 1.74, 3.31; C7–C10 1.53, 2.61, 3.46


C#CC#CN(C=O)OC → C#CC=C=NC=O.C=O (loss of formaldehyde)

Start (Å)
C -2.528 -3.096 -1.440
C -1.741 -2.331 -0.932
C -0.853 -1.462 -0.360
C -0.067 -0.697 0.153
N 0.783 0.186 0.689
C 1.148 0.235 2.024
O 0.658 -0.460 2.873
O 1.544 0.964 -0.186
C 0.749 2.051 -0.668
H -3.217 -3.774 -1.880
H 1.927 0.990 2.179
H 0.425 2.682 0.159
H 1.402 2.604 -1.335
H -0.114 1.674 -1.216

Saddle point (Å), 127 kJ/mol above the start
C -2.596 -1.807 -1.858
C -1.664 -1.444 -1.175
C -0.622 -0.984 -0.419
C 0.352 -0.968 0.372
N 1.379 -0.431 0.869
C 1.608 -0.182 2.243
O 1.346 -0.972 3.104
O 1.318 1.421 0.253
C 0.341 1.612 -0.619
H -3.409 -2.141 -2.453
H 2.109 0.776 2.388
H -0.445 2.289 -0.270
H 0.677 1.798 -1.644
H -0.277 0.599 -0.731

Product (Å), -130 kJ/mol from the start
C -2.772 -2.498 -0.897
C -1.767 -1.832 -0.974
C -0.595 -1.035 -1.075
C 0.378 -1.119 -0.188
N 1.312 -1.249 0.574
C 1.493 -0.555 1.802
O 0.998 -0.911 2.828
O 1.216 1.910 0.021
C 0.748 2.986 -0.257
H -3.650 -3.090 -0.814
H 2.189 0.282 1.698
H -0.237 3.302 0.115
H 1.292 3.698 -0.895
H -0.486 -0.320 -1.878

Bond lengths, start to saddle to product (Å; atoms in order): N5–O8 1.40, 1.95, 3.21; C9–H14 1.09, 1.19, 3.88; C3–H14 3.33, 1.65, 1.08


CCC(N)(C(=N)C=S)C(O)=S → CC[C@]1(N)C(=N)[C@@H](S)SC1=O

Start (Å)
C -0.620 0.303 2.275
C -0.446 0.925 0.894
C 0.123 -0.033 -0.164
N 1.483 -0.372 0.217
C 0.189 0.655 -1.536
N -0.070 1.880 -1.783
C 0.632 -0.116 -2.722
S 1.194 -1.633 -2.749
C -0.850 -1.229 -0.258
O -0.428 -2.349 0.319
S -2.324 -1.107 -0.925
H 0.327 -0.017 2.711
H -1.292 -0.555 2.246
H -1.048 1.037 2.954
H 0.231 1.779 0.961
H -1.415 1.272 0.537
H 1.628 -0.524 1.201
H 1.933 -1.056 -0.372
H -0.368 2.378 -0.947
H 0.549 0.464 -3.636
H 0.498 -2.210 0.573

Saddle point (Å), 115 kJ/mol above the start
C -0.976 0.522 2.283
C -0.659 1.025 0.882
C 0.191 0.040 0.080
N 1.482 -0.140 0.711
C 0.414 0.551 -1.363
N 0.817 1.695 -1.718
C 0.102 -0.460 -2.432
S 1.090 -1.819 -2.649
C -0.572 -1.254 -0.240
O 0.053 -2.369 -0.098
S -1.829 -1.099 -1.345
H -0.075 0.391 2.882
H -1.507 -0.430 2.250
H -1.609 1.237 2.806
H -0.106 1.963 0.940
H -1.580 1.214 0.333
H 1.374 -0.578 1.617
H 2.061 -0.758 0.154
H 1.031 2.279 -0.910
H -0.388 -0.066 -3.318
H 0.609 -2.455 -1.065

Product (Å), -115 kJ/mol from the start
C -1.278 0.998 1.973
C -0.671 0.998 0.577
C 0.235 -0.214 0.278
N 1.318 -0.280 1.233
C 0.782 -0.089 -1.130
N 1.963 0.226 -1.451
C -0.259 -0.473 -2.161
S 0.402 -0.871 -3.791
C -0.633 -1.484 0.248
O -0.912 -2.144 1.213
S -1.153 -1.877 -1.401
H -0.516 1.116 2.742
H -1.825 0.078 2.173
H -1.969 1.832 2.071
H -0.061 1.890 0.430
H -1.471 1.021 -0.166
H 0.943 -0.314 2.173
H 1.838 -1.141 1.109
H 2.496 0.444 -0.608
H -0.970 0.344 -2.272
H 1.663 -0.571 -3.437

Changing bonds at start, saddle and product (Å; atoms numbered as listed): O10–H21 0.97, 1.12, 5.54; C7–S11 3.60, 2.31, 1.83; S8–H21 3.44, 1.77, 1.34